Calculated start, saddle point and product (gas phase, no zero-point energy; ±2 kJ/mol)

CC/C(N)=C(\F)C#N → CCC(=N)C(F)=C=N ([1,5] hydrogen shift)

15
reactant, positions in Å
C -1.2 0.8 1.4
C -0.3 1.1 0.2
C 0.4 -0.0 -0.3
N 1.5 -0.5 0.4
C -0.0 -0.7 -1.4
F -1.2 -0.4 -2.0
C 0.6 -1.9 -1.9
N 1.2 -2.8 -2.3
H -0.6 0.4 2.2
H -2.0 0.1 1.1
H -1.7 1.7 1.8
H -0.9 1.6 -0.6
H 0.4 1.9 0.5
H 2.0 0.2 0.8
H 2.1 -1.2 -0.0

15
transition state, 229 kJ/mol above the reactant
C -1.4 0.7 1.3
C -0.2 1.1 0.4
C 0.5 -0.1 -0.2
N 1.7 -0.5 0.1
C -0.3 -0.8 -1.2
F -1.4 -0.3 -1.8
C 0.5 -1.7 -1.8
N 1.6 -2.2 -1.6
H -1.0 0.1 2.1
H -2.1 0.2 0.7
H -1.8 1.6 1.7
H -0.6 1.7 -0.4
H 0.5 1.7 0.9
H 2.1 0.2 0.7
H 2.2 -1.4 -1.1

15
product, 124 kJ/mol relative to the reactant
C -1.5 0.6 1.2
C -0.3 1.3 0.6
C 0.7 0.3 0.0
N 1.8 -0.0 0.5
C 0.2 -0.5 -1.2
F -0.9 -0.0 -1.8
C 0.9 -1.5 -1.7
N 1.4 -2.6 -2.0
H -1.2 -0.1 2.1
H -2.1 -0.0 0.5
H -2.2 1.3 1.7
H -0.7 1.9 -0.2
H 0.2 1.9 1.3
H 2.0 0.5 1.4
H 2.1 -2.5 -2.7

Changing bonds at start, saddle and product (Å; atoms numbered as listed): N4–H15 1.01, 1.65, 4.04; N8–H15 2.90, 1.12, 1.02